Computed reactions, easiest found (electronic energies, gas phase; products apart; closed-shell steps only; from a machine-learned potential, ±0.03 eV)

Reactant: CCCC(CN)(CF)OC
Product: CCC/C(=C/N)OC.CF
Barrier: 4.01 eV
Reaction energy: 0.86 eV

Reactant: CCCC(CN)(CF)OC
Product: C=CC.COC(CN)CF
Barrier: 4.92 eV
Reaction energy: 1.08 eV